Calculated reactions, lowest barriers found (electronic energies, gas phase; relative to the pair in contact; from a machine-learned potential, ±2 kcal/mol)

Reactions of O=C=CCF.O=[N+]=O
  O=NOC(C#[O+])CF   Ea = 15.4 kcal/mol   energy change -38.8 kcal/mol